Calculated reaction path (gas phase, electronic energies; machine-learned potential, ±0.7 kcal/mol)

CCC1CC(Cl)=C(C)[SiH2]O1 → CCC1C=C=C(C)[SiH2]O1.Cl (loss of hydrogen chloride)

Reactant (Å):
C 0.64 0.11 -3.29
C 0.98 0.96 -2.07
C 0.19 0.58 -0.83
C 0.42 -0.86 -0.41
C -0.24 -1.24 0.89
Cl -0.44 -2.98 1.04
C -0.64 -0.42 1.87
C -1.33 -0.87 3.12
Si -0.24 1.38 1.63
O 0.58 1.48 0.21
H -0.43 0.12 -3.48
H 0.95 -0.92 -3.16
H 1.14 0.50 -4.17
H 2.04 0.88 -1.83
H 0.78 2.01 -2.27
H -0.88 0.72 -1.03
H 0.02 -1.52 -1.18
H 1.49 -1.06 -0.34
H -0.64 -0.87 3.97
H -2.15 -0.19 3.37
H -1.74 -1.87 3.02
H -1.49 2.17 1.61
H 0.63 1.89 2.70

Transition state (Å), 65.6 kcal/mol above it:
C 0.51 -0.01 -3.22
C 0.87 0.96 -2.10
C 0.20 0.58 -0.80
C 0.66 -0.81 -0.29
C 0.24 -0.87 1.05
Cl -1.89 -2.14 -1.05
C -0.28 -0.54 2.14
C -1.12 -0.95 3.30
Si -0.03 1.40 1.72
O 0.52 1.57 0.21
H -0.57 -0.09 -3.34
H 0.87 -1.01 -3.02
H 0.94 0.33 -4.16
H 1.95 1.00 -1.94
H 0.54 1.97 -2.34
H -0.89 0.52 -0.92
H -0.10 -1.55 -0.79
H 1.71 -1.01 -0.44
H -0.53 -0.94 4.22
H -1.95 -0.26 3.41
H -1.51 -1.95 3.11
H -1.42 1.83 1.94
H 0.92 1.98 2.67

Product (Å), at +44.3 kcal/mol:
C 1.06 0.16 -3.09
C 0.94 1.11 -1.91
C 0.05 0.55 -0.81
C 0.71 -0.65 -0.13
C 0.22 -0.91 1.07
Cl -2.29 -2.67 -0.73
C -0.35 -0.41 2.14
C -1.49 -0.96 2.95
Si 0.16 1.36 1.77
O -0.19 1.57 0.17
H 0.08 -0.07 -3.51
H 1.53 -0.78 -2.81
H 1.65 0.60 -3.89
H 1.92 1.33 -1.49
H 0.51 2.06 -2.23
H -0.92 0.29 -1.23
H -1.17 -2.17 -0.36
H 1.63 -1.06 -0.52
H -1.18 -1.10 3.98
H -2.32 -0.25 2.95
H -1.84 -1.91 2.55
H -0.67 2.36 2.47
H 1.59 1.55 2.05

Bond lengths, start to saddle to product (Å; atoms in order): C4–H17 1.09, 1.17, 2.43; C5–Cl6 1.75, 3.24, 3.56; Cl6–H17 2.70, 1.90, 1.28